Loss of hydrogen bromide: 12 computed examples (electronic energies, gas phase; products apart; closed-shell steps only; ±0.6 kcal/mol)

(barrier, reaction energy; kcal/mol)
C[C@@H](OC=N)[C@H](O)Br | Br.C/C(=C/O)OC=N | 46 | 24
C=C(C)O/N=C(/N)Br | Br.C=C(C)ON=C=N | 45 | 28
CC(O)(Br)/C(CF)=C1\C=CC1 | Br.CC(=O)/C(CF)=C1\C=CC1 | 27 | 8
CS[C@@H]1[C@H](Br)CP[C@H]1S | Br.CS[C@@H]1C=CP[C@H]1S | 51 | 20
CCC(Br)(CC)OC | Br.C/C=C(/CC)OC | 30 | 24
NC#C[C@@]1(Br)CN[C@H]1O | Br.NC#CC1=C(O)NC1 | 44 | 17
ClCC1(Br)CC1 | Br.ClCC1=CC1 | 71 | 45
C[C@@H](OC=N)[C@H](O)Br | Br.CC(C=O)OC=N | 39 | 16
CC(O)(Br)/C(CN)=N\O | Br.CC(=O)/C(CN)=N\O | 23 | 12
NCC(Br)(CS)C(=O)F | Br.N/C=C(/CS)C(=O)F | 55 | 3
C/C=C(/F)C(S)(Br)CC | Br.C/C=C(/F)C(=S)CC | 30 | 10
CC(Br)(ON(O)F)PNN | Br.C/C(ON(O)F)=P/NN | 39 | 16